Computed activation energies (gas phase, no zero-point energy; closed-shell steps only)

# O=CC1=C(O)CCC1F

| product | barrier (kJ/mol) | kind |
|---|---|---|
| O=C1CCC(F)/C1=C/O | 18 ± 3 | [1,5] hydrogen shift |
| O=CC1=CCCC1(O)F | 256 ± 3 | [1,3] shift of a group |
| F.O=CC1=CCC=C1O | 257 ± 3 | loss of hydrogen fluoride |
| O=C[C@]12[C@@H](F)C[C@H]1[C@H]2O | 348 ± 9 |  |
| CCC(F)C(=C=O)C=O | 382 ± 3 |  |


# C=C(F)[C@H](CCC)[C@@H](O)F

| product | barrier (kJ/mol) | kind |
|---|---|---|
| C=C(F)C(C=O)CCC.F | 191 ± 3 | loss of hydrogen fluoride |
| C=C(F)CCCC.O=CF | 366 ± 3 |  |


# CC[C@H](C)O[C@](C)(N)CS

| product | barrier (kJ/mol) | kind |
|---|---|---|
| CC(=N)CS.CCC(C)O | 233 ± 3 |  |
| CC[C@H](C)O[C@](C)([NH3+])[CH-]S | 283 ± 3 | [1,3] hydrogen shift |
| CCC(C)SCC(C)=O.N | 304 ± 3 | loss of ammonia |
| C=S.CC[C@H](C)O[C@H](C)N | 331 ± 3 |  |
| CCC(C)OC(C)=N.CS | 333 ± 3 | loss of methanethiol |


# CC[SiH2]CC1=CCC1

| product | barrier (kJ/mol) | kind |
|---|---|---|
| C=CC(=C)C[SiH2]CC | 153 ± 2 | ring opening |
| C#CC[SiH2]CC.C=C | 334 ± 9 | retro-[2+2] cycloaddition |
| C1C[C@H]2CC[C@@H]2C[SiH2]1 | 434 ± 2 |  |